Calculated reactions, lowest barriers found (gas phase, no zero-point energy; products apart)

reactant: C=NC(O)(S)C1(N)CC1
product: C=[NH+]C(O)([S-])C1(N)CC1
reaction energy: 56 ± 3 kJ/mol
barrier: 121 ± 3 kJ/mol

reactant: C=NC(O)(S)C1(N)CC1
product: C=NC(=S)C1(N)CC1.O
reaction energy: 32 ± 3 kJ/mol
barrier: 168 ± 3 kJ/mol

reactant: C=NC(O)(S)C1(N)CC1
product: C=NC(=O)C1(N)CC1.S
reaction energy: 18 ± 3 kJ/mol
barrier: 170 ± 3 kJ/mol

reactant: C=NC(O)(S)C1(N)CC1
product: C=N[C@]1(O)S[C@]1(N)CC
reaction energy: -51 ± 3 kJ/mol
barrier: 187 ± 3 kJ/mol

reactant: C=NC(O)(S)C1(N)CC1
product: CN1SC1(O)C1(N)CC1
reaction energy: 47 ± 3 kJ/mol
barrier: 271 ± 9 kJ/mol

reactant: C=NC(O)(S)C1(N)CC1
product: C/N=C(\O)S.NC1=CC1
reaction energy: 170 ± 3 kJ/mol
barrier: 285 ± 3 kJ/mol

reactant: C=NC(O)(S)C1(N)CC1
product: C=NC(O)(S)C(=N)CC
reaction energy: -61 ± 3 kJ/mol
barrier: 338 ± 3 kJ/mol